Calculated reaction energies (electronic energies, gas phase; products apart; closed-shell steps only)

# CC1CN(C)CC([SiH3])=N1
* CC1=N[C-]([SiH3])C[NH+](C)C1, ΔE = +1.92 ± 0.03 eV
* C=CCN(C)CC(=N)[SiH3], ΔE = +0.86 ± 0.03 eV
* C=NCC(C)NC(=C)[SiH3], ΔE = +0.54 ± 0.03 eV
* C.CN1C=C([SiH3])N=CC1, ΔE = +0.52 ± 0.03 eV
* C/C([SiH3])=N\C1(C)CN1C, ΔE = +1.13 ± 0.03 eV
# C=C(C)C1(C(C)=S)CN1CC
* C=C1C[C@@](C)(S)[C@]12CN2CC, ΔE = +0.30 ± 0.03 eV
* C=C1SC(C)(C)C12CN2CC, ΔE = -0.15 ± 0.03 eV
* C=C(C)C1(C(=C)S)CN1CC, ΔE = +0.11 ± 0.03 eV
* C#CC.CCN1C/C1=C(\C)S, ΔE = +2.05 ± 0.03 eV
* CC(=S)[C@@]12CN1[C@@H](C)C[C@H]2C, ΔE = -0.77 ± 0.03 eV
# CC1=CCC(CO)CC1
* C[C@@H]1CC[C@H]2CO[C@@H]1C2, ΔE = -0.09 ± 0.02 eV
* C[C@]12CC[C@H](CC1)CO2, ΔE = -0.30 ± 0.02 eV
* C=C1CC=C(C)CC1.O, ΔE = +0.44 ± 0.02 eV
* C=O.CC1=CCCCC1, ΔE = +0.86 ± 0.02 eV
# C=C(CC(S)C(F)=C=O)NN
* C[C@@]1(NN)C[C@H](C(F)=C=O)S1, ΔE = -0.26 ± 0.03 eV
# CC(C)N1CC(=S)SC1Br
* CC(C)Br.S=C1CN=CS1, ΔE = +0.37 ± 0.03 eV
* CC(C)N1C=C(S)SC1Br, ΔE = +0.12 ± 0.03 eV
* CC(C)/N=C/SC(=S)CBr, ΔE = +0.60 ± 0.03 eV
* CC(C)N(CC=S)C(=S)Br, ΔE = +0.58 ± 0.03 eV
* C=CC.S=C1CNC(Br)S1, ΔE = +1.21 ± 0.03 eV
# C=C(C)C(=C)SN(C)CN
* C=C(C)C(C)=S.C=NCN, ΔE = +0.29 ± 0.03 eV
* C/N=C\N.C=C(C)C(C)=S, ΔE = -0.17 ± 0.03 eV
* C=C(C)C(=C)SNC.C=N, ΔE = +0.92 ± 0.03 eV
# CC1=C=C(F)C(N)=C1C
* C=C1C=C(F)C(N)=C1C, ΔE = -2.57 ± 0.03 eV
* CC1=C(C)C(N)(F)C#C1, ΔE = +1.02 ± 0.03 eV
* CC1=C=C(F)C(=N)C1C, ΔE = -0.05 ± 0.03 eV
* CC1=C(C)C(=N)C(F)=C1, ΔE = -2.48 ± 0.03 eV
# CC[C@@](O)(CF)[C@@H](C)C#N
* CC[C@]1(CF)OC(=N)[C@@H]1C, ΔE = +0.45 ± 0.03 eV
* CC/C(=C/F)C(C)C#N.O, ΔE = +0.63 ± 0.03 eV
* CCC#N.CCC(=O)CF, ΔE = +0.48 ± 0.03 eV
* CC.CC(C#N)C(=O)CF, ΔE = +0.66 ± 0.03 eV
* CCC(=O)C(C)C#N.CF, ΔE = +0.56 ± 0.03 eV
* C[C@H]1[C]NCC[C@@]1(O)CF, ΔE = +1.70 ± 0.03 eV
* CC.CC(C#N)/C(O)=C/F, ΔE = +1.03 ± 0.03 eV